CC(C)C1CO1 with 9 partners: lowest computed barriers found (gas phase, electronic energies; reactants and products apart; closed-shell steps only; from a machine-learned potential)

| partner | products | barrier (kJ/mol) | reaction energy (kJ/mol) |
|---|---|---|---|
| hydrogen chloride | CC(C)C(Cl)CO | 115 ± 2 | -127 ± 2 |
| methylenetrimethylphosphorane | CC(C)C1COP(C)(C)(C)C1 | 166 ± 4 | -232 ± 3 |
| methanethiol | CSCC(O)C(C)C | 214 ± 2 | -146 ± 2 |
| hydrazoic acid | C=O.CC(C)/C=N/N=N | 225 ± 3 | 4 ± 3 |
| phosphine | CC(C)C1CO[PH3]1 | 227 ± 2 | -45 ± 2 |
| furan | CC(C)C(O)Cc1ccco1 | 240 ± 9 | -169 ± 2 |
| acetic acid | COC(OC(C)=O)C(C)C | 241 ± 2 | -93 ± 2 |
| vinyl alcohol | CC(C)[C@@H]1CC[C@H](O)O1 | 262 ± 8 | -222 ± 2 |
| methyl vinyl ether | CO[C@@H](C)C[C@H](C)[C@H]1CO1 | 394 ± 2 | -93 ± 2 |